Computed reactions, easiest found (gas phase, no zero-point energy; reactants and products apart; closed-shell steps only; ±0.7 kcal/mol)

O=C(O)CC(=O)OO.[N-]=[N+]=N
1. O=C(O)CC1(OO)NN=NO1; Ea = 31.1 kcal/mol, energy change 13.2 kcal/mol
2. [N-]=[N+]=NC(O)(O)CC(=O)OO; Ea = 31.3 kcal/mol, energy change -1.6 kcal/mol
3. [N-]=[N+]=NC(O)(CC(=O)O)OO; Ea = 32.8 kcal/mol, energy change -4.1 kcal/mol
4. O=C(CC1(O)NN=NO1)OO; Ea = 33.4 kcal/mol, energy change 17.3 kcal/mol
5. O=C(CC1(O)N=NNO1)OO; Ea = 49.8 kcal/mol, energy change 31.1 kcal/mol

* * *

Br.N#CCC(=O)OO
1. N#CCC(=O)O.OBr; Ea = 22.8 kcal/mol, energy change -31.1 kcal/mol
2. N#CCC(O)(Br)OO; Ea = 26.6 kcal/mol, energy change -0.4 kcal/mol
3. N#CCC(=O)Br.OO; Ea = 31.0 kcal/mol, energy change 11.6 kcal/mol
4. N=C(Br)CC(=O)OO; Ea = 34.2 kcal/mol, energy change -7.6 kcal/mol

* * *

CC(=O)NCC(=O)OO.Cl
1. CC(=O)NCC(O)(Cl)OO; Ea = 25.2 kcal/mol, energy change -2.5 kcal/mol

* * *

Cl.O=C(C[N+](=O)[O-])OO
1. Cl.O=C(/C=[N+](/[O-])O)OO; Ea = 29.0 kcal/mol, energy change 5.8 kcal/mol
2. O=NCC(=O)OO.OCl; Ea = 93.2 kcal/mol, energy change 36.0 kcal/mol

* * *

CC(=O)OO.Cl
1. CC(O)(Cl)OO; Ea = 28.8 kcal/mol, energy change 5.0 kcal/mol
2. CC(=O)Cl.OO; Ea = 32.1 kcal/mol, energy change 13.4 kcal/mol

* * *

C#N.O=C(CC1CC1)OO
1. N=CO/C(=C/C1CC1)OO; Ea = 49.1 kcal/mol, energy change 16.5 kcal/mol
2. C=NO/C(=C\C1CC1)OO; Ea = 70.6 kcal/mol, energy change 55.8 kcal/mol
3. OO[C@]1(O)C[C@@H]2C[C@@H]2C=N1; Ea = 81.6 kcal/mol, energy change -7.5 kcal/mol

* * *

F.O=C(CF)OO
1. OOC(O)(F)CF; Ea = 36.0 kcal/mol, energy change -2.4 kcal/mol
2. O=C(F)CF.OO; Ea = 38.3 kcal/mol, energy change 9.1 kcal/mol
3. O=C(O)CF.OF; Ea = 53.8 kcal/mol, energy change 21.7 kcal/mol

* * *

NC(=O)CC(=O)OO.OO
1. NC(=O)CC(O)(OO)OO; Ea = 38.4 kcal/mol, energy change -6.4 kcal/mol